Calculated reactions, lowest barriers found (gas phase, electronic energies; relative to the pair in contact; products in contact; machine-learned potential, ±0.9 kcal/mol)

reaction, reaction energy, barrier (kcal/mol)
C=[O+]C.CC(=O)OC(=O)CC(F)F -> C=O.CO/C(CC(F)F)=[O+]\C(C)=O | 10.2 | 54.1
C=[O+]C.CC(=O)OC(=O)CC(F)F -> C=[O+]CC(O)(CC(F)F)OC(C)=O | 7.6 | 59.4